Computed reactant, transition state and product (gas phase, electronic energies; from a machine-learned potential, ±0.6 kcal/mol)

CON1CCCC1C → CC1CCC=N1.CO (loss of methanol)

Start (Å)
C 2.381 0.009 0.952
O 0.998 -0.261 0.866
N 0.406 0.758 0.023
C -0.618 1.389 0.864
C -1.776 0.378 0.998
C -1.549 -0.605 -0.167
C -0.406 0.030 -0.971
C 0.406 -0.924 -1.817
H 2.562 1.001 1.368
H 2.793 -0.747 1.617
H 2.858 -0.058 -0.026
H -0.173 1.682 1.812
H -0.937 2.288 0.338
H -2.741 0.879 0.932
H -1.733 -0.135 1.954
H -1.229 -1.576 0.206
H -2.437 -0.754 -0.778
H -0.813 0.822 -1.606
H 0.876 -1.678 -1.189
H -0.241 -1.427 -2.534
H 1.180 -0.392 -2.369

Saddle point (Å), 54 kcal/mol above the start
C 2.638 -0.174 1.083
O 1.252 -0.140 0.905
N 0.064 1.137 -0.296
C -0.651 1.326 0.867
C -1.967 0.558 0.835
C -1.618 -0.566 -0.140
C -0.632 0.124 -1.086
C 0.300 -0.776 -1.861
H 3.060 0.827 1.212
H 2.885 -0.781 1.959
H 3.108 -0.648 0.217
H 0.199 0.671 1.482
H -0.599 2.334 1.269
H -2.764 1.187 0.432
H -2.276 0.206 1.816
H -1.101 -1.374 0.379
H -2.480 -0.973 -0.664
H -1.203 0.748 -1.792
H 0.863 -1.391 -1.160
H -0.267 -1.423 -2.531
H 1.000 -0.188 -2.452

Product (Å), -29 kcal/mol from the start
C 3.430 0.889 0.200
O 2.544 0.381 1.170
N -0.202 0.595 0.314
C -1.128 0.991 1.095
C -2.517 0.521 0.761
C -2.210 -0.589 -0.251
C -0.792 -0.254 -0.741
C 0.082 -1.463 -1.002
H 3.364 1.977 0.110
H 4.441 0.633 0.509
H 3.255 0.452 -0.789
H 1.639 0.524 0.852
H -0.896 1.641 1.932
H -3.087 1.343 0.322
H -3.062 0.182 1.639
H -2.194 -1.556 0.252
H -2.932 -0.644 -1.063
H -0.833 0.364 -1.643
H 0.190 -2.051 -0.091
H -0.361 -2.093 -1.772
H 1.076 -1.161 -1.329

Bond lengths, start to saddle to product (Å; atoms in order): O2–N3 1.45, 2.12, 2.89; C4–H12 1.09, 1.24, 2.82; O2–H12 2.46, 1.45, 0.97